Reactions found by calculation (gas phase, electronic energies; closed-shell steps only; ±0.7 kcal/mol)

reactant: O=S(/C=[CH:1]/c1ccco1)[CH3:2]
product: O=S(=C[CH2:1]c1ccco1)=[CH2:2]
bonds: broken C2-H3; formed C1-H3
barrier: 74.6 kcal/mol
reaction energy: 49.6 kcal/mol